Loss of acetaldehyde: 6 computed examples (gas phase, electronic energies; relative to separate molecules; closed-shell steps only; machine-learned potential)

(barrier; kJ/mol)
C1N[C@@H]2C[C@H]1O2.C=NOC(C)O>>C1N[C@@H]2C[C@H]1O2.C=NO.CC=O  95 ± 4
C=COC(O)CCC>>CC=O.CCCC=O  145 ± 1
C=C(N)[C@@](C)(CS)[C@@H](C)O>>C=C(N)C(C)CS.CC=O  392 ± 3
CC(O)C1(C=O)C=C1>>CC=O.O=CC1C=C1  380 ± 1
C[C@@H]1NPC[C@H]1O>>C/C=[NH+]\[PH-].CC=O  374 ± 2
C[BH-](C)[OH+]CC=O>>CB(C)O.CC=O  274 ± 2